Isomers, calculated energies in kcal/mol (gas phase, no zero-point energy; best shapes found; machine-learned potential, ±0.6 kcal/mol)

| isomer | energy |
|---|---|
| C=C1S[C@@H](F)C[C@]1(C)S | 0.0 |
| C[C@@]1(S)C(=S)C[C@@H]1CF | 18.4 |
| C[C@]1(/C=C/F)S[C@@]1(C)S | 18.5 |
| CC(=S)C(C)(S)/C=C/F | 20.1 |
| C=C(S)C(C)(S)/C=C/F | 23.8 |
| C[C@@]1(S)[C@@H]2[C@@H](F)C[C@@]21S | 30.7 |

| isomer | energy |
|---|---|
| CC[C@@]12CCP(C1)[C@H]2C | 0.0 |
| CCC1=CP(CC)C1C | 15.1 |
| C/C=C(/C=P/CC)CC | 17.7 |